Partners for CN(C)/C=C/c1ccncc1: lowest calculated barriers found (gas phase, electronic energies; relative to separate molecules; from a machine-learned potential, ±0.04 eV)

| partner | products | barrier (eV) | reaction energy (eV) |
|---|---|---|---|
| ozone | CN(C)[C@@H]1OOO[C@H]1c1ccncc1 | -0.17 | -2.29 |
| hydrogen bromide | CN(C)C(Br)Cc1ccncc1 | 0.14 | -0.81 |
| formonitrile oxide | CN(C)[C@@H]1ON=C[C@H]1c1ccncc1 | 0.44 | -1.84 |
| nitrone | CN1C[C@@H](c2ccncc2)[C@H](N(C)C)O1 | 0.54 | -1.20 |
| methanethiol | CSC(Cc1ccncc1)N(C)C | 1.29 | -0.67 |